Calculated reactions, lowest barriers found (gas phase, no zero-point energy; relative to the pair in contact; products in contact; closed-shell steps only; machine-learned potential)

Reactions of N#CCC1C=CCC1.O=N[O-]

| product | reaction energy (kcal/mol) | barrier (kcal/mol) | kind |
|---|---|---|---|
| [CH-]=CC(CC#N)CCON=O | 68 ± 1 | 77 ± 1 |  |

---

Reactions of CN(C)C1C=CCC1.C[O-]

| product | reaction energy (kcal/mol) | barrier (kcal/mol) | kind |
|---|---|---|---|
| CN(C)C1C=C[CH-]C1.CO | 8 ± 1 | 9 ± 1 | hydrogen transfer between molecules |
| CN(C)[C-]1C=CCC1.CO | 8 ± 1 | 11 ± 1 | hydrogen transfer between molecules |
| CN(C)C1C=[C-]CC1.CO | 12 ± 1 | 12 ± 1 | hydrogen transfer between molecules |

---

Reactions of C1=CC(c2ccccc2)CC1.C=[OH+]

| product | reaction energy (kcal/mol) | barrier (kcal/mol) | kind |
|---|---|---|---|
| C=[O+][C@H]1CC[C@@H](c2ccccc2)C1 | -12 ± 1 | 12 ± 1 | addition |

---

Reactions of C=C(C)C1C=CCC1.[Br-]

| product | reaction energy (kcal/mol) | barrier (kcal/mol) | kind |
|---|---|---|---|
| [CH2-]/C(C)=C\CC/C=C\Br | 67 ± 1 | 80 ± 1 |  |
| [CH2-]/C(C)=C/CC/C=C\Br | 73 ± 1 | 84 ± 1 |  |

---

Reactions of CC(=O)CC1C=CCC1.[Cl-]

| product | reaction energy (kcal/mol) | barrier (kcal/mol) | kind |
|---|---|---|---|
| C[C-]=O.ClCC1C=CCC1 | 79 ± 1 | 84 ± 1 | substitution at carbon |

---

Reactions of C#CC1C=CCC1.[Cl-]

| product | reaction energy (kcal/mol) | barrier (kcal/mol) | kind |
|---|---|---|---|
| C1=CCC=C1.Cl.[C-]#C | 67 ± 1 | 75 ± 1 | loss of hydrogen chloride |
| C#C/C(C)=C/C=C.[Cl-] | 12 ± 1 | 75 ± 1 |  |
| [CH-]=C=CCC/C=C\Cl | 58 ± 1 | 79 ± 1 |  |
| C#CC(C=[CH-])CCCl | 75 ± 1 | 108 ± 2 |  |

---

Reactions of FC(F)C1C=CCC1.[OH-]

| product | reaction energy (kcal/mol) | barrier (kcal/mol) | kind |
|---|---|---|---|
| F[C-](F)C1C=CCC1.O | 9 ± 1 | 10 ± 1 | hydrogen transfer between molecules |
| O[C@H]1[CH-][C@@H](C(F)F)CC1 | 9 ± 1 | 18 ± 1 | addition |
| O[C@H]1[CH-]CC[C@@H]1C(F)F | 14 ± 1 | 21 ± 1 | addition |

---

Reactions of BrC1C=CCC1.[CH2-]C#N

| product | reaction energy (kcal/mol) | barrier (kcal/mol) | kind |
|---|---|---|---|
| N#CCC1C=CCC1.[Br-] | -58 ± 1 | 4 ± 1 |  |
| C1=CCC=C1.CC#N.[Br-] | -44 ± 1 | 14 ± 1 | loss of bromide |
| N#CC[C@H]1[CH-]CC[C@@H]1Br | 12 ± 1 | 20 ± 1 | addition |
| BrC1C=[C-]CC1.CC#N | 16 ± 1 | 21 ± 1 | hydrogen transfer between molecules |